Reactions found by calculation (gas phase, no zero-point energy; relative to separate molecules; machine-learned potential)

reactant: CO/[CH:4]=C/C=[CH2:3].Cc1ccc(C=C=O)[cH:1][cH:2]1
product: CO[C@H:4]1C=C[CH2:3][C@H:1]2C(C=C=O)=CC=C(C)[C@H:2]21
bonds: formed C1–C3, C2–C4
reaction energy: -19 ± 3 kJ/mol
barrier: 161 ± 3 kJ/mol

reactant: C[BH:3]C.O=[C:2]=[CH:1]c1ccc(F)cc1
product: C[B:3](C)[CH:1](c1ccc(F)cc1)[CH:2]=O
bonds: broken B3–H4; formed C1–B3, C2–H4
reaction energy: -134 ± 4 kJ/mol
barrier: 11 ± 4 kJ/mol

reactant: C[BH:3]C.O=C=C[c:1]1cc[c:2](F)cc1
product: C[B:3](C)[C@:2]1(F)C=C[C@@H:1](C=C=O)C=C1
bonds: broken B3–H4; formed C1–H4, C2–B3
reaction energy: 25 ± 4 kJ/mol
barrier: 177 ± 4 kJ/mol

reactant: CB[CH3:3].O=C=Cc1c[cH:1]c(F)c[cH:2]1
product: CB[CH2:3][CH:2]1C=C(F)[CH2:1]C=C1C=C=O
bonds: broken C3–H4; formed C1–H4, C2–C3
reaction energy: 41 ± 4 kJ/mol
barrier: 259 ± 4 kJ/mol

reactant: C1=C[CH:4]=C[CH2:3]1.CN(C)/[CH:2]=[CH:1]\Cl
product: CN(C)[CH:2]([CH2:1]Cl)[CH:4]1C=C[CH:3]=C1
bonds: broken C3–H5; formed C1–H5, C2–C4
reaction energy: -88 ± 3 kJ/mol
barrier: 106 ± 3 kJ/mol

reactant: C1=C[CH:4]=C[CH2:3]1.CN(C)/[CH:2]=[CH:1]\Cl
product: CN(C)[CH2:2][CH:1](Cl)[CH:4]1C=C[CH:3]=C1
bonds: broken C3–H5; formed C1–C4, C2–H5
reaction energy: -97 ± 3 kJ/mol
barrier: 158 ± 3 kJ/mol

reactant: C1=[CH:2]C[CH:3]=C1.CN(/C=C\Cl)[CH3:1]
product: CN(/C=C\Cl)[CH2:1][CH:3]1C=C[CH2:2]C1
bonds: broken C1–H4; formed C1–C3, H4–C2
reaction energy: -84 ± 3 kJ/mol
barrier: 211 ± 9 kJ/mol

reactant: C=C(C)[CH:3]=[CH2:4].O=[C:2]=[CH:1]OC(F)(F)F
product: C=C(C)[C@@H:3]1[C@@H:1](OC(F)(F)F)[C:2](=O)[CH2:4]1
bonds: formed C1–C3, C2–C4
reaction energy: -159 ± 4 kJ/mol
barrier: 39 ± 4 kJ/mol

reactant: C=C[C:4](C)=[CH2:3].FC(F)(F)O[CH:1]=C=[O:2]
product: C=C[C:4](C)([O:2]C#[C:1]OC(F)(F)F)[CH3:3]
bonds: broken C1–H5; formed O2–C4, H5–C3
reaction energy: 63 ± 4 kJ/mol
barrier: 176 ± 4 kJ/mol